Computed reactions, easiest found (gas phase, electronic energies; products apart; closed-shell steps only; machine-learned potential)

# CSCC[Se](C)=O
- C=CSC.C[Se]O: barrier 24.4 ± 0.5 kcal/mol, ΔE 0.2 ± 0.5 kcal/mol
- CSC[CH-][Se+](C)O: barrier 41.1 ± 0.5 kcal/mol, ΔE 18.7 ± 0.5 kcal/mol
- [CH2-][Se+](O)CCSC: barrier 41.6 ± 0.5 kcal/mol, ΔE 19.3 ± 0.6 kcal/mol
- [CH2-][Se+](C)OCSC: barrier 80.1 ± 0.6 kcal/mol, ΔE 27.4 ± 0.5 kcal/mol
- CSCC=O.C[SeH]: barrier 102.1 ± 1.0 kcal/mol, ΔE -14.1 ± 0.5 kcal/mol
# C[Se](=O)CCc1ccncc1
- C[Se]CCC1=CC=[N+]=CC1[O-]: barrier 55.5 ± 0.9 kcal/mol, ΔE 53.2 ± 2.2 kcal/mol
# C[Se](=O)CCF
- C=CF.C[Se]O: barrier 29.8 ± 0.4 kcal/mol, ΔE 1.9 ± 0.4 kcal/mol
- C[Se+](O)[CH-]CF: barrier 39.1 ± 0.5 kcal/mol, ΔE 16.9 ± 0.5 kcal/mol
- [CH2-][Se+](O)CCF: barrier 41.4 ± 0.5 kcal/mol, ΔE 19.4 ± 0.5 kcal/mol
- C=C.C[Se](=O)F: barrier 55.5 ± 0.5 kcal/mol, ΔE 12.7 ± 0.4 kcal/mol
- C=C[Se](C)=O.F: barrier 64.8 ± 0.5 kcal/mol, ΔE 14.1 ± 0.5 kcal/mol
- [CH2-][Se+](C)OCF: barrier 85.8 ± 0.4 kcal/mol, ΔE 19.1 ± 0.4 kcal/mol
- C[SeH].O=CCF: barrier 107.3 ± 2.2 kcal/mol, ΔE -10.3 ± 0.5 kcal/mol
- C[Se]CC(O)F: barrier 118.5 ± 0.5 kcal/mol, ΔE -37.5 ± 0.4 kcal/mol
# C[Se](=O)CCCF
- C=CCF.C[Se]O: barrier 25.2 ± 0.5 kcal/mol, ΔE 4.5 ± 0.5 kcal/mol
- [CH2-][Se+](O)CCCF: barrier 42.6 ± 0.5 kcal/mol, ΔE 20.2 ± 0.5 kcal/mol
- C[Se+](O)[CH-]CCF: barrier 45.4 ± 0.5 kcal/mol, ΔE 19.1 ± 0.5 kcal/mol
- C=CC[Se](C)=O.F: barrier 66.7 ± 0.5 kcal/mol, ΔE 13.2 ± 0.5 kcal/mol
- [CH2-][Se+](C)OCCF: barrier 85.6 ± 0.5 kcal/mol, ΔE 28.3 ± 0.5 kcal/mol
- C[Se]CCC(O)F: barrier 98.5 ± 0.5 kcal/mol, ΔE -36.7 ± 0.5 kcal/mol
# C[Se](=O)CCN
- C=CN.C[Se]O: barrier 28.8 ± 0.4 kcal/mol, ΔE -1.5 ± 0.4 kcal/mol
- [CH2-][Se+](O)CCN: barrier 42.6 ± 0.5 kcal/mol, ΔE 20.8 ± 0.5 kcal/mol
- C[Se+](O)[CH-]CN: barrier 44.0 ± 0.5 kcal/mol, ΔE 20.8 ± 0.5 kcal/mol
- C=C[Se](C)=O.N: barrier 63.0 ± 0.4 kcal/mol, ΔE 17.8 ± 0.4 kcal/mol
- [CH2-][Se+](C)OCN: barrier 71.4 ± 0.4 kcal/mol, ΔE 24.7 ± 0.4 kcal/mol
# C[Se](=O)CCc1ccc(C#N)cc1
- C[Se]CCC1=CC=C(C#N)[C@@H]2O[C@H]12: barrier 87.4 ± 2.2 kcal/mol, ΔE 15.2 ± 0.9 kcal/mol